Calculated reactions, lowest barriers found (gas phase, electronic energies; relative to separate molecules; products apart, ions in contact; closed-shell steps only)

Reactions of C#CN(C=O)C(S)NC
* C=C=NC=O.CNC=S, barrier 135 ± 3 kJ/mol   reaction energy -17 ± 3 kJ/mol
* C#CN(C=O)C([S-])[NH2+]C, barrier 136 ± 3 kJ/mol   reaction energy +66 ± 3 kJ/mol  ([1,3] hydrogen shift)
* CNC1SC[C]N1C=O, barrier 136 ± 3 kJ/mol   reaction energy -17 ± 3 kJ/mol
* C=C1SC(NC)N1C=O, barrier 262 ± 3 kJ/mol   reaction energy -115 ± 3 kJ/mol

---

Reactions of C=C(F)CCF.NO[C@@H]1O[C@H]1S
* NO[C@@H]1O[C@H]1SC[C@@H](F)CCF, barrier 260 ± 9 kJ/mol   reaction energy -83 ± 4 kJ/mol  (addition)

---

Reactions of CC=C=C(CN)/C(=C\O)CC
* C/C=C\C(CN)=C(/C=O)CC, barrier 112 ± 3 kJ/mol   reaction energy -57 ± 3 kJ/mol  ([1,5] hydrogen shift)
* C/C=C1\[C@@H](CN)[C@@]1(C=O)CC, barrier 271 ± 3 kJ/mol   reaction energy +7 ± 3 kJ/mol
* C=C/C=C(CN)\C(=C/O)CC, barrier 341 ± 3 kJ/mol   reaction energy -46 ± 3 kJ/mol  ([1,3] hydrogen shift)
* C=N.CC=C=C/C(=C\O)CC, barrier 451 ± 3 kJ/mol   reaction energy +116 ± 3 kJ/mol

---

Reactions of C=C1C2=NN1N=C2CF.CCC(S)CS
* C=C1C2=C(CF)N=[N+]1N2.CCC([S-])CS, barrier 29 ± 9 kJ/mol   reaction energy -44 ± 9 kJ/mol  (hydrogen transfer between molecules)